Calculated reaction path (gas phase, electronic energies; from a machine-learned potential, ±0.03 eV)

C=CCC/N=C(\C[SiH3])OC → C=CCC(C[SiH3])(N=C)OC ([3,3] sigmatropic shift)

Start (Å)
C -0.216 -1.219 -1.208
C -0.463 -0.997 0.253
O 0.201 -1.942 0.964
C 0.055 -1.872 2.380
N -1.146 -0.118 0.854
C -1.865 0.898 0.118
Si 1.593 -1.604 -1.569
C -1.109 2.231 0.158
C 0.132 2.209 -0.678
C 1.371 2.181 -0.189
H -0.804 -2.079 -1.541
H -0.532 -0.357 -1.791
H 0.619 -2.713 2.769
H -0.993 -1.943 2.660
H 0.453 -0.933 2.758
H -2.070 0.620 -0.922
H -2.829 1.033 0.608
H 1.902 -3.011 -1.264
H 1.829 -1.377 -3.011
H 2.481 -0.718 -0.796
H -1.779 3.017 -0.197
H -0.854 2.448 1.195
H -0.009 2.190 -1.755
H 2.233 2.147 -0.838
H 1.547 2.195 0.878

Saddle point (Å), 1.76 eV above the start
C -0.031 -0.902 -1.284
C -0.077 -0.470 0.174
O 0.782 -1.302 0.877
C 0.629 -1.324 2.288
N -1.237 -0.177 0.801
C -2.109 0.576 0.130
Si 1.601 -1.667 -1.817
C -1.319 2.377 0.180
C -0.099 2.079 -0.421
C 0.795 1.201 0.216
H -0.812 -1.654 -1.434
H -0.271 -0.065 -1.940
H 1.433 -1.955 2.657
H -0.338 -1.732 2.568
H 0.719 -0.324 2.715
H -2.218 0.486 -0.950
H -3.035 0.789 0.652
H 1.788 -3.014 -1.256
H 1.575 -1.780 -3.292
H 2.746 -0.810 -1.449
H -2.034 2.992 -0.353
H -1.353 2.470 1.257
H -0.006 2.228 -1.491
H 1.731 0.976 -0.282
H 0.889 1.290 1.290

Product (Å), 0.65 eV from the start
C -0.141 -0.862 -1.254
C -0.119 -0.460 0.217
O 0.693 -1.458 0.818
C 0.901 -1.349 2.217
N -1.412 -0.471 0.887
C -2.458 -0.174 0.238
Si 1.554 -1.319 -1.926
C -0.940 2.932 -0.026
C -0.064 2.012 -0.428
C 0.493 0.942 0.454
H -0.782 -1.741 -1.357
H -0.578 -0.076 -1.871
H 1.397 -2.269 2.516
H -0.044 -1.250 2.746
H 1.550 -0.505 2.462
H -2.476 0.062 -0.826
H -3.404 -0.156 0.769
H 1.992 -2.651 -1.481
H 1.471 -1.329 -3.404
H 2.562 -0.311 -1.539
H -1.314 3.685 -0.705
H -1.299 2.955 0.994
H 0.276 2.028 -1.459
H 1.568 0.848 0.298
H 0.324 1.207 1.497

Changing bonds at start, saddle and product (Å; atoms numbered as listed): C6–C8 1.53, 1.97, 3.47; C2–C10 3.70, 1.89, 1.55


C/N=C(\C[N+](=O)[O-])OC → C/N=C(\CON=O)OC ([1,2] shift of a group)

Start (Å)
C 1.073 -0.925 0.013
C 0.028 0.092 0.368
O 0.615 1.164 0.929
C -0.267 2.245 1.235
N -1.221 0.017 0.201
C -1.767 -1.153 -0.468
N 1.674 -0.644 -1.336
O 2.767 -1.138 -1.550
O 1.021 0.014 -2.126
H 0.660 -1.926 -0.062
H 1.900 -0.912 0.715
H 0.363 3.028 1.638
H -0.774 2.578 0.332
H -1.013 1.931 1.961
H -2.836 -1.014 -0.593
H -1.617 -2.063 0.118
H -1.325 -1.293 -1.457

Saddle point (Å), 2.80 eV above the start
C 1.100 -0.998 0.138
C 0.090 0.030 0.456
O 0.675 1.106 1.009
C -0.200 2.200 1.288
N -1.164 -0.037 0.270
C -1.708 -1.203 -0.406
N 1.151 -0.541 -1.791
O 2.351 -0.907 -1.454
O 1.017 0.344 -2.584
H 0.745 -2.001 -0.025
H 2.024 -0.893 0.689
H 0.436 2.981 1.686
H -0.693 2.525 0.375
H -0.956 1.906 2.012
H -2.773 -1.052 -0.551
H -1.576 -2.112 0.184
H -1.237 -1.351 -1.381

Product (Å), 0.11 eV from the start
C 1.181 -0.854 -0.181
C 0.135 0.047 0.426
O 0.732 1.112 0.992
C -0.151 2.092 1.533
N -1.119 -0.098 0.451
C -1.729 -1.256 -0.185
N 1.013 -0.430 -2.455
O 1.821 -0.228 -1.301
O 1.479 0.103 -3.386
H 0.754 -1.805 -0.489
H 1.974 -1.024 0.541
H 0.489 2.894 1.886
H -0.834 2.450 0.766
H -0.734 1.673 2.350
H -2.790 -1.055 -0.315
H -1.637 -2.139 0.449
H -1.304 -1.482 -1.164

Bond lengths, start to saddle to product (Å; atoms in order): C1–N7 1.50, 1.98, 2.32; C1–O8 2.31, 2.03, 1.43


CNC1N=CCCS1 → C=C/N=C/NC.C=S (retro-[4+2] cycloaddition)

Start (Å)
C 2.408 0.730 -1.070
N 1.075 0.788 -1.660
C 0.014 0.295 -0.840
N 0.271 -1.071 -0.463
C -0.582 -1.617 0.312
C -1.752 -0.898 0.908
C -1.257 0.317 1.701
S -0.237 1.396 0.659
H 3.118 1.127 -1.791
H 2.497 1.287 -0.134
H 2.655 -0.310 -0.878
H 0.855 1.722 -1.975
H -0.911 0.353 -1.415
H -0.405 -2.654 0.582
H -2.317 -1.561 1.559
H -2.421 -0.554 0.115
H -0.667 -0.014 2.554
H -2.100 0.899 2.064

Saddle point (Å), 1.54 eV above the start
C 2.437 0.445 -1.415
N 1.041 0.640 -1.757
C 0.074 0.051 -1.039
N 0.351 -0.978 -0.280
C -0.612 -1.495 0.513
C -1.837 -0.946 0.812
C -1.165 0.725 2.042
S -0.256 1.744 1.099
H 3.046 1.023 -2.104
H 2.628 0.764 -0.389
H 2.691 -0.608 -1.500
H 0.787 1.492 -2.223
H -0.934 0.388 -1.266
H -0.296 -2.368 1.073
H -2.495 -1.498 1.469
H -2.305 -0.213 0.174
H -0.691 0.138 2.820
H -2.219 0.926 2.199

Product (Å), 1.18 eV from the start
C 2.205 0.386 -1.056
N 0.873 0.404 -1.622
C -0.123 -0.340 -1.098
N 0.031 -1.041 -0.036
C -1.114 -1.647 0.491
C -2.301 -1.054 0.668
C -0.049 1.440 1.925
S 0.346 2.801 1.158
H 2.835 1.060 -1.630
H 2.174 0.731 -0.025
H 2.628 -0.618 -1.074
H 0.739 0.782 -2.539
H -1.066 -0.295 -1.645
H -0.963 -2.668 0.821
H -3.123 -1.601 1.104
H -2.459 -0.017 0.402
H 0.651 0.621 2.043
H -1.040 1.286 2.339

Changing bonds at start, saddle and product (Å; atoms numbered as listed): C3–S8 1.88, 2.75, 3.90; C6–C7 1.53, 2.18, 3.59